Lowest calculated barriers found (gas phase, electronic energies; reactants and products apart; closed-shell steps only)

# CC(=O)/C=C/P(C)C

| product | reaction energy (kcal/mol) | barrier (kcal/mol) |
|---|---|---|
| CC1=CC(P(C)C)O1 | 25.9 ± 0.6 | 47.6 ± 0.6 |
| C=C(O)/C=C/P(C)C | 10.2 ± 0.6 | 67.5 ± 0.6 |
| CC(O)=C=CP(C)C | 24.7 ± 0.6 | 69.1 ± 0.6 |


# C=C/C=C/C(C)=O.c1cc[nH]c1

| product | reaction energy (kcal/mol) | barrier (kcal/mol) |
|---|---|---|
| C=C[C@@H]1[C@@H](C(C)=O)[C@@H]2C=C[C@H]1N2 | 0.9 ± 0.8 | 20.6 ± 0.8 |
| CC(=O)[C@@H]1C=CC[C@@H]2C=CN[C@@H]21 | -13.8 ± 0.8 | 28.5 ± 0.8 |
| CC(=O)[C@@H]1C=CC[C@H]2C=CN[C@H]21 | -14.0 ± 0.8 | 31.2 ± 0.9 |
| C=CC(/C=C(/C)O)c1ccc[nH]1 | -10.7 ± 0.8 | 33.4 ± 0.9 |
| C/C=C/C(C(C)=O)c1ccc[nH]1 | -22.7 ± 0.8 | 69.6 ± 0.9 |


# C1=CCC=C1.CC(=O)/C=C/CC(=O)O

| product | reaction energy (kcal/mol) | barrier (kcal/mol) |
|---|---|---|
| CC(=O)[C@@H]1[C@@H](CC(=O)O)[C@@H]2C=C[C@H]1C2 | -27.3 ± 0.6 | 15.0 ± 0.6 |
| CC(=O)C(CCC(=O)O)C1C=CC=C1 | -22.1 ± 0.6 | 29.9 ± 0.6 |


# CC(C)(Cl)CF.NNSC(F)=S

| product | reaction energy (kcal/mol) | barrier (kcal/mol) |
|---|---|---|
| CC(C)(CF)SC(F)(Cl)SNN | -0.7 ± 0.8 | 68.6 ± 2.2 |


# C=C(N)C(=C=CN)OCO

| product | reaction energy (kcal/mol) | barrier (kcal/mol) |
|---|---|---|
| C=C(N)C(=O)/C=C\N.C=O | -21.4 ± 0.7 | 27.0 ± 0.7 |
| C=C(N)C(O)=C=CN.C=O | 15.5 ± 0.7 | 49.6 ± 0.7 |
| CC(N)=C=C=CN.O=CO | -1.1 ± 0.7 | 58.3 ± 0.7 |
| CC(=N)C(=C=CN)OCO | -4.1 ± 0.7 | 65.9 ± 0.7 |
| C[C@@]1(N)C(=C=CN)O[C@H]1O | -0.4 ± 0.7 | 65.9 ± 2.1 |
| C=C(N)C1=C(CN)OCO1 | -19.0 ± 0.7 | 68.0 ± 0.7 |


# CCC(=S)C1(C)CS1

| product | reaction energy (kcal/mol) | barrier (kcal/mol) |
|---|---|---|
| CCC(=S)/C(C)=C/S | -1.2 ± 0.6 | 46.4 ± 2.1 |
| CCC(=S)C(C)C=S | 4.5 ± 0.6 | 48.9 ± 0.6 |
| C=C(CS)C(=S)CC | 3.4 ± 0.6 | 53.0 ± 2.1 |
| CCC1(S)SC=C1C | 4.8 ± 0.6 | 60.0 ± 0.6 |
| C=C.CC1(C=S)CS1 | 28.5 ± 0.6 | 68.8 ± 2.1 |
| CCC(=S)C(=S)CC | 0.9 ± 0.6 | 71.5 ± 2.1 |